Computed reactions, easiest found (gas phase, electronic energies; reactants and products apart; from a machine-learned potential, ±0.7 kcal/mol)

{
  "reactant": "C=C(C)N(C)C(=C)O",
  "reactions_kcal_mol": [
    {
      "product": "C=C([O-])[N+](C)=C(C)C",
      "barrier": 25.6,
      "reaction_energy": 10.3,
      "type": "[1,5] hydrogen shift"
    },
    {
      "product": "C=C(C)NC.C=C=O",
      "barrier": 37.9,
      "reaction_energy": 12.2,
      "type": "loss of ketene"
    },
    {
      "product": "C=C(C)N(C)C(C)=O",
      "barrier": 43.8,
      "reaction_energy": -22.7,
      "type": "[1,3] hydrogen shift"
    },
    {
      "product": "C/N=C(\\C)O.C=C=C",
      "barrier": 64.5,
      "reaction_energy": 21.9
    }
  ]
}


{
  "reactant": "C=C/N=N/N.CC1C=NO1",
  "reactions_kcal_mol": [
    {
      "product": "C=CN(N=N)[C@@H]1NO[C@H]1C",
      "barrier": 25.0,
      "reaction_energy": -7.6,
      "type": "addition"
    },
    {
      "product": "CC1=CN(CC/N=N/N)O1",
      "barrier": 39.2,
      "reaction_energy": -10.3,
      "type": "addition"
    },
    {
      "product": "CC1=CN(C(C)/N=N/N)O1",
      "barrier": 40.2,
      "reaction_energy": -13.4,
      "type": "addition"
    },
    {
      "product": "CC1(C/C=N\\NN)C=NO1",
      "barrier": 48.8,
      "reaction_energy": -12.7,
      "type": "addition"
    },
    {
      "product": "NN/N=C\\CCC1C=NO1",
      "barrier": 56.6,
      "reaction_energy": -8.2,
      "type": "addition"
    }
  ]
}


{
  "reactant": "CON(C)S/C(C)=C(/C)N",
  "reactions_kcal_mol": [
    {
      "product": "CC(=N)C(C)=S.CNOC",
      "barrier": 31.8,
      "reaction_energy": 13.1
    },
    {
      "product": "C=NOC.CC(=S)C(C)N",
      "barrier": 35.4,
      "reaction_energy": 9.1
    }
  ]
}